Lowest calculated barriers found (gas phase, electronic energies; products apart; closed-shell steps only; machine-learned potential, ±0.7 kcal/mol)

From CC(C)(C)CNC(=O)C(N)C(N)=O

| product | barrier (kcal/mol) | reaction energy (kcal/mol) |
|---|---|---|
| CC(C)(C)CNC(=O)C(N)C(=N)O | 50 | +17 |
| CC(C)(C)CNC(=O)CN.N=C=O | 91 | +24 |

---

From CS(=O)C(N)C(=O)NC[SiH3]

| product | barrier (kcal/mol) | reaction energy (kcal/mol) |
|---|---|---|
| CS(=O)C(N)/C(O)=N/C[SiH3] | 47 | +13 |
| C[S+](O)/C(N)=C(/[O-])NC[SiH3] | 49 | +29 |
| C[S+](O)/C(N)=C(\[O-])NC[SiH3] | 50 | +27 |
| [CH2-][S+](O)C(N)C(=O)NC[SiH3] | 59 | +28 |
| C[S+](O)[CH-]N.O=C=NC[SiH3] | 63 | +55 |
| CSC(N)C(=O)NC[SiH2]O | 64 | -54 |
| CSC=N.O=C(O)NC[SiH3] | 65 | -7 |

---

From C=C(C)C(N)C(=O)NC

| product | barrier (kcal/mol) | reaction energy (kcal/mol) |
|---|---|---|
| C=C(C)/C(N)=C(/[O-])[NH2+]C | 74 | +39 |
| C[C@@H]1CN(C)C(=O)[C@H]1N | 84 | -14 |
| C=C(C)CN.CN=C=O | 101 | +22 |
| C=CC.CNC(=O)C=N | 107 | +22 |

---

From NCC(=O)NCC=O

| product | barrier (kcal/mol) | reaction energy (kcal/mol) |
|---|---|---|
| NCC1=NCC(O)O1 | 50 | +6 |
| N/C=C1/NCC(O)O1 | 58 | +21 |
| O=CCNC1(O)CN1 | 64 | +39 |
| N/C=C(/O)NCC=O | 72 | +27 |
| NCC(=O)N/C=C/O | 72 | +8 |
| N/C=C(\[O-])[NH2+]CC=O | 76 | +46 |
| C=NC(=O)CN.[C-]#[O+].[H][H] | 85 | +46 |
| C=C=O.N=C(O)CN | 89 | +29 |
| CN.O=C=NCC=O | 95 | +22 |

---

From CC(=O)CC(N)C(=O)NCCCl

| product | barrier (kcal/mol) | reaction energy (kcal/mol) |
|---|---|---|
| C=C1C[C@@H](N)[C@@](O)(NCCCl)O1 | 47 | +26 |
| C=C(C)O.N=CC(=O)NCCCl | 47 | +33 |
| C=CNC(=O)C(N)CC(C)=O.Cl | 62 | +17 |
| CC(=O)CCN.O=C=NCCCl | 96 | +24 |
| CC(C)=O.N=CC(=O)NCCCl | 103 | +22 |

---

From C=C(C)C(N)C(=O)NCC(C)=O

| product | barrier (kcal/mol) | reaction energy (kcal/mol) |
|---|---|---|
| C=C(C)/C(N)=C(\O)NCC(C)=O | 70 | +24 |
| C=C1C[C@@](O)(NCC(C)=O)[C@H]1N | 71 | +34 |
| C=C(C)CN.CC(=O)CN=C=O | 99 | +22 |
| C=C(C)C=N.CC(=O)CNC=O | 112 | +21 |

---

From NC(S)C(=O)NCc1ccccc1

| product | barrier (kcal/mol) | reaction energy (kcal/mol) |
|---|---|---|
| N=CC(=O)NCc1ccccc1.S | 45 | +17 |

---

From CNC(=O)C(N)CC(C)=O

| product | barrier (kcal/mol) | reaction energy (kcal/mol) |
|---|---|---|
| CN[C@@]1(O)OC(C)=C[C@@H]1N | 45 | +22 |
| CN1C(=O)[C@@H](N)C[C@]1(C)O | 49 | -3 |
| C/N=C(/O)C(N)CC(C)=O | 51 | +19 |
| CC(=O)CCN.CN=C=O | 96 | +23 |